Lowest calculated barriers found (electronic energies, gas phase; reactants and products apart; machine-learned potential)

reaction, reaction energy, barrier (kcal/mol)
C[C@H](O)S[C@H](C)C#CCl -> CC(O)=S.CC=C=CCl | -1 ± 1 | 40 ± 1
C[C@H](O)S[C@H](C)C#CCl -> CC(S)C#CCl.CC=O | 16 ± 1 | 50 ± 1
C[C@H](O)S[C@H](C)C#CCl -> CC=C=C(O)Cl.CC=S | 18 ± 1 | 58 ± 1
C[C@H](O)S[C@H](C)C#CCl -> C[C@@H]1C=C(Cl)O[C@@H](C)S1 | -35 ± 1 | 73 ± 2
C[C@H](O)S[C@H](C)C#CCl -> CC1=C[C@H](Cl)O[C@@H](C)S1 | -40 ± 1 | 79 ± 2
CC1(C)CCC(Cl)O1 -> CC1(C)CC=CO1.Cl | 20 ± 1 | 37 ± 1
CC1(C)CCC(Cl)O1 -> C=C(C)CCC(O)Cl | 14 ± 1 | 64 ± 1
CC1(C)CCC(Cl)O1 -> CC(C)(Cl)CCC=O | 5 ± 1 | 66 ± 1
CC1(C)CCC(Cl)O1 -> CC(C)=CCC(O)Cl | 12 ± 1 | 82 ± 1
CC1(C)CCC(Cl)O1 -> CC(C)CCC(=O)Cl | -3 ± 1 | 87 ± 2
CC1(C)CCC(Cl)O1 -> CC(C)(O)C/C=C/Cl | 15 ± 1 | 90 ± 1
CC1(F)OCP1.NCCN=S -> CC([O-])(F)PC[N+](=S)CCN | -7 ± 2 | 51 ± 2
CC(=C=O)P(S)N(C)C -> C/C(=P\N(C)C)C(=O)S | 7 ± 1 | 19 ± 1
CC(=C=O)P(S)N(C)C -> CC(=C=O)P([S-])[NH+](C)C | 4 ± 1 | 24 ± 1
CC(=C=O)P(S)N(C)C -> CC1C(=O)SP1N(C)C | -16 ± 1 | 44 ± 1